Calculated reactions, lowest barriers found (gas phase, electronic energies; products apart; ±2 kJ/mol)

reactant: CB(N)C(C)(C)CO
product: C=C(C)C.CB(N)O
barrier: 158 kJ/mol
reaction energy: -78 kJ/mol

reactant: CB(N)C(C)(C)CO
product: C.CC1(C)COB1N
barrier: 237 kJ/mol
reaction energy: -16 kJ/mol

reactant: CB(N)C(C)(C)CO
product: CB=N.CC(C)CO
barrier: 348 kJ/mol
reaction energy: 126 kJ/mol

reactant: CB(N)C(C)(C)CO
product: C.CC(C)(B=N)CO
barrier: 358 kJ/mol
reaction energy: 132 kJ/mol

reactant: CB(N)C(C)(C)CO
product: C=O.CB(N)C(C)C
barrier: 360 kJ/mol
reaction energy: 87 kJ/mol